Computed reactions, easiest found (gas phase, electronic energies; reactants and products apart; closed-shell steps only; ±0.6 kcal/mol)

Reactant: C[C@]1(N)CNC[C@H]1N
Product: C[C@]1(N)CN[CH-][C@H]1[NH3+]
Reaction energy: 68.4 kcal/mol
Barrier: 71.3 kcal/mol

Reactant: C[C@]1(N)CNC[C@H]1N
Product: CNCC(C)(N)C=N
Reaction energy: 12.0 kcal/mol
Barrier: 93.4 kcal/mol

Reactant: C[C@]1(N)CNC[C@H]1N
Product: CC1(N)CNCC1=N.[H][H]
Reaction energy: 28.5 kcal/mol
Barrier: 101.1 kcal/mol

Reactant: C=C(C)B(N)S.C=C=C(N)N
Product: C=C(CC(C)B(N)S)C(=N)N
Reaction energy: -48.5 kcal/mol
Barrier: 15.3 kcal/mol

Reactant: C=C(C)B(N)S.C=C=C(N)N
Product: C=C(CCC=C(N)N)B(N)S
Reaction energy: -39.4 kcal/mol
Barrier: 31.6 kcal/mol

Reactant: C=C(C)B(N)S.C=C=C(N)N
Product: NB(S)C1CCC(=C(N)N)C1
Reaction energy: -54.0 kcal/mol
Barrier: 71.8 kcal/mol

Reactant: O=C=C=C1CB1O
Product: C=C1B(O)C1=C=O
Reaction energy: -26.9 kcal/mol
Barrier: 18.4 kcal/mol

Reactant: O=C=C=C1CB1O
Product: O=C1C#CCB1O
Reaction energy: 2.6 kcal/mol
Barrier: 47.4 kcal/mol

Reactant: O=C=C=C1CB1O
Product: O=BCC=C=C=O
Reaction energy: -41.8 kcal/mol
Barrier: 47.6 kcal/mol

Reactant: O=C=C=C1CB1O
Product: CC(B=O)=C=C=O
Reaction energy: -41.1 kcal/mol
Barrier: 47.7 kcal/mol

Reactant: C1=CNCC1.C=NCC(=N)F
Product: C=NC[C@](N)(F)[C@H]1C=NCC1
Reaction energy: -28.5 kcal/mol
Barrier: 29.4 kcal/mol

Reactant: C1=CNCC1.C=NCC(=N)F
Product: C=NC[C@](N)(F)[C@@H]1C=NCC1
Reaction energy: -25.0 kcal/mol
Barrier: 32.1 kcal/mol

Reactant: CC[C@H](S)CN(CN)[C@H](C)O
Product: CC=O.CCC(S)CNCN
Reaction energy: 13.3 kcal/mol
Barrier: 44.5 kcal/mol

Reactant: ClC1=C=CCNC1
Product: C#CC(=C)Cl.C=N
Reaction energy: 14.2 kcal/mol
Barrier: 43.1 kcal/mol

Reactant: ClC1=C=CCNC1
Product: C#CC(Cl)CN=C
Reaction energy: -5.5 kcal/mol
Barrier: 53.5 kcal/mol

Reactant: ClC1=C=CCNC1
Product: C=C=C(Cl)CN=C
Reaction energy: -6.3 kcal/mol
Barrier: 53.9 kcal/mol

Reactant: ClC1=C=CCNC1
Product: C=NCCC#CCl
Reaction energy: -1.4 kcal/mol
Barrier: 57.5 kcal/mol

Reactant: ClC1=C=CCNC1
Product: C1#CCNC=C1.Cl
Reaction energy: 28.8 kcal/mol
Barrier: 67.8 kcal/mol

Reactant: ClC1=C=CCNC1
Product: C1=C=CNCC=1.Cl
Reaction energy: 41.5 kcal/mol
Barrier: 73.2 kcal/mol

Reactant: C/C(COCCF)=C1\CCN1
Product: C=C(C)C1=NCC1.OCCF
Reaction energy: 5.9 kcal/mol
Barrier: 38.5 kcal/mol

Reactant: C/C(COCCF)=C1\CCN1
Product: C=C(C)C1CCN1.O=CCF
Reaction energy: 10.7 kcal/mol
Barrier: 49.8 kcal/mol

Reactant: C/C(COCCF)=C1\CCN1
Product: C[C@]1(COCCF)[C@@H]2CCN21
Reaction energy: 14.0 kcal/mol
Barrier: 73.7 kcal/mol

Reactant: CC1(C)C=NO1.O=C=NC(O)Cl
Product: C[C@]1(CC(=O)N[C@H](O)Cl)C=NO1
Reaction energy: -21.2 kcal/mol
Barrier: 72.3 kcal/mol